Calculated barriers (gas phase, no zero-point energy; closed-shell steps only)

Reactions of CP(C)C/C=C/C(F)F
- C=CCC(F)F.C=PC: barrier 46.4 ± 0.6 kcal/mol
- CP(C)CC(F)/C=C/F: barrier 65.8 ± 0.6 kcal/mol
- CP(C)CC=C=CF.F: barrier 82.3 ± 0.6 kcal/mol


Reactions of OC/C=C\C1CCC1
- CCC/C=C/C=C\O: barrier 62.0 ± 0.3 kcal/mol
- C=CC=C1CCC1.O: barrier 65.4 ± 0.3 kcal/mol
- C1CC(CC2CO2)C1: barrier 72.6 ± 0.3 kcal/mol
- C=C=CC1CCC1.O: barrier 80.2 ± 0.3 kcal/mol


Reactions of C#C/C=C/CSC
- C#CCC=C.C=S: barrier 46.7 ± 0.5 kcal/mol


Reactions of C=CCCOC
- C=CC=C.CO: barrier 68.0 ± 0.2 kcal/mol
- CO[C@H]1C[C@@H]1C: barrier 71.0 ± 0.3 kcal/mol
- COCC1CC1: barrier 74.1 ± 2.0 kcal/mol
- C=CCC.C=O: barrier 84.9 ± 0.2 kcal/mol
- CC1CCOC1: barrier 90.4 ± 0.3 kcal/mol
- C=C1CC1.CO: barrier 110.2 ± 0.3 kcal/mol
- C#C.CCOC: barrier 115.4 ± 0.2 kcal/mol


Reactions of COP(=O)(OC)O/C=C/CC(F)(F)F
- C#CCC(F)(F)F.COP(=O)(O)OC: barrier 58.8 ± 1.0 kcal/mol
- CO[P+](O)(OC)O/C=C/[CH-]C(F)(F)F: barrier 70.1 ± 1.0 kcal/mol


Reactions of C=C(C)/C=C\C[Si](C)(C)C
- C=C/C=C(/C)C[Si](C)(C)C: barrier 35.4 ± 0.7 kcal/mol


Reactions of C#C/C=C/CC1CO1
- C#C/C=C/C=C\CO: barrier 61.1 ± 0.3 kcal/mol
- C#C/C=C/CCC=O: barrier 64.1 ± 2.0 kcal/mol
- C#C/C=C/CC(C)=O: barrier 64.2 ± 2.0 kcal/mol
- C=C=C/C=C\C1CO1: barrier 82.1 ± 0.3 kcal/mol
- C=C=C[C@H]1C[C@]12CO2: barrier 90.7 ± 0.3 kcal/mol


Reactions of FC(F)(F)O/C=C\COC(F)(F)F
- C=CC(OC(F)(F)F)OC(F)(F)F: barrier 56.4 ± 0.9 kcal/mol
- F/C=C\COC(F)(F)F.O=C(F)F: barrier 74.8 ± 0.9 kcal/mol
- O=CC(COC(F)(F)F)C(F)(F)F: barrier 98.9 ± 2.2 kcal/mol